Isomers by computed energy, kJ/mol (gas phase, no zero-point energy; best shapes found; from a machine-learned potential)

| isomer | energy |
|---|---|
| C/C=C/C1=C(C)CC(C)=C1 | 0 |
| C=C(C)/C(C#CC)=C/CC | 132 ± 2 |
| C=C(C)C(=C=CC)/C=C/C | 145 ± 2 |
| C=CC(=C=C(C)C)C(=C)C | 148 ± 2 |

| isomer | energy |
|---|---|
| CO[SiH2]/C(C)=N\O | 0 |
| C=C(NO)[SiH2]OC | 57 ± 2 |
| CO[SiH2]C(C)N=O | 70 ± 2 |

| isomer | energy |
|---|---|
| C=C1CC[C@@H](C)[C@]1(N)F | 0 |
| C=C(CCCC)C(=N)F | 37 ± 3 |
| C[C@@H]1CC[C@]2(C)N[C@]12F | 49 ± 3 |
| C=CCCC(C)C(=N)F | 55 ± 3 |

| isomer | energy |
|---|---|
| CNC(Br)(C#N)C(C)=O | 0 |
| C=C(O)C(Br)(C#N)NC | 57 ± 3 |
| CNC(=C=NBr)C(C)=O | 142 ± 9 |